Calculated reactions, lowest barriers found (electronic energies, gas phase; reactants and products apart; closed-shell steps only)

Reactant: C/N=C1/[C@H]2C[C@@H]12.F/C=C1/OC1=S
Product: C=N[C@@]1([C@H](F)[C@@H]2OC2=S)[C@@H]2C[C@@H]21
Barrier: 145 ± 4 kJ/mol
Reaction energy: -177 ± 4 kJ/mol

---

Reactant: CN(C=S)CCO
Product: CN1CCOC1S
Barrier: 191 ± 2 kJ/mol
Reaction energy: +39 ± 2 kJ/mol

Reactant: CN(C=S)CCO
Product: C[NH+]1CCOC1[S-]
Barrier: 249 ± 2 kJ/mol
Reaction energy: +103 ± 2 kJ/mol

Reactant: CN(C=S)CCO
Product: C/N=C/S.C=CO
Barrier: 261 ± 2 kJ/mol
Reaction energy: +122 ± 2 kJ/mol

Reactant: CN(C=S)CCO
Product: C/N=C\S.C=CO
Barrier: 283 ± 2 kJ/mol
Reaction energy: +121 ± 2 kJ/mol

Reactant: CN(C=S)CCO
Product: C=CN(C)C=S.O
Barrier: 301 ± 2 kJ/mol
Reaction energy: +39 ± 2 kJ/mol

Reactant: CN(C=S)CCO
Product: CN1[CH-][SH+]OCC1
Barrier: 306 ± 2 kJ/mol
Reaction energy: +259 ± 2 kJ/mol

Reactant: CN(C=S)CCO
Product: C=O.CN(C)C=S
Barrier: 460 ± 3 kJ/mol
Reaction energy: +88 ± 2 kJ/mol

---

Reactant: CCC=C=C(C)N
Product: CC#C/C=C\C.N
Barrier: 268 ± 2 kJ/mol
Reaction energy: +54 ± 2 kJ/mol

Reactant: CCC=C=C(C)N
Product: C=C([NH3+])/[C-]=C\CC
Barrier: 320 ± 2 kJ/mol
Reaction energy: +252 ± 2 kJ/mol

Reactant: CCC=C=C(C)N
Product: C#CC(C)=N.CC
Barrier: 357 ± 2 kJ/mol
Reaction energy: +84 ± 2 kJ/mol

---

Reactant: C=C=C=C(C)OC=C
Product: C=C(C#CC)CC=O
Barrier: 124 ± 1 kJ/mol
Reaction energy: -102 ± 1 kJ/mol

Reactant: C=C=C=C(C)OC=C
Product: C[C@@]12C#CCC[C@@H]1O2
Barrier: 205 ± 1 kJ/mol
Reaction energy: +67 ± 2 kJ/mol

Reactant: C=C=C=C(C)OC=C
Product: C=C=O.C=CC#CC
Barrier: 213 ± 2 kJ/mol
Reaction energy: -8 ± 1 kJ/mol

Reactant: C=C=C=C(C)OC=C
Product: C=C=C(C=C)C(C)=O
Barrier: 215 ± 9 kJ/mol
Reaction energy: -126 ± 1 kJ/mol

Reactant: C=C=C=C(C)OC=C
Product: C=C=C=C=C.CC=O
Barrier: 253 ± 2 kJ/mol
Reaction energy: +77 ± 1 kJ/mol

Reactant: C=C=C=C(C)OC=C
Product: C=COC(=C)C#CC
Barrier: 255 ± 1 kJ/mol
Reaction energy: -29 ± 1 kJ/mol

Reactant: C=C=C=C(C)OC=C
Product: C#C.C=C=CC(C)=O
Barrier: 256 ± 1 kJ/mol
Reaction energy: +46 ± 1 kJ/mol

---

Reactant: C=C(CN)CC(C)(Cl)CO
Product: C=C(CN)CC(=C)CO.Cl
Barrier: 186 ± 3 kJ/mol
Reaction energy: +97 ± 3 kJ/mol

Reactant: C=C(CN)CC(C)(Cl)CO
Product: C=C(CN)CC(CO)CCl
Barrier: 261 ± 3 kJ/mol
Reaction energy: +20 ± 3 kJ/mol

Reactant: C=C(CN)CC(C)(Cl)CO
Product: C=C(C)CN.C=C(Cl)CO
Barrier: 284 ± 3 kJ/mol
Reaction energy: +112 ± 3 kJ/mol

Reactant: C=C(CN)CC(C)(Cl)CO
Product: C[C@@]1(Cl)COC[C@@H](CN)C1
Barrier: 295 ± 3 kJ/mol
Reaction energy: -50 ± 3 kJ/mol

Reactant: C=C(CN)CC(C)(Cl)CO
Product: C[C@@]1(Cl)COC[C@H](CN)C1
Barrier: 297 ± 3 kJ/mol
Reaction energy: -50 ± 3 kJ/mol

Reactant: C=C(CN)CC(C)(Cl)CO
Product: C=C(CN)CC(C)Cl.C=O
Barrier: 414 ± 3 kJ/mol
Reaction energy: +90 ± 3 kJ/mol

---

Reactant: C/C=C(\C)C(F)(Cl)OC
Product: CO/C(F)=C(/C)C(C)Cl
Barrier: 140 ± 3 kJ/mol
Reaction energy: +13 ± 3 kJ/mol

Reactant: C/C=C(\C)C(F)(Cl)OC
Product: C=O.CC/C(C)=C(/F)Cl
Barrier: 248 ± 3 kJ/mol
Reaction energy: +92 ± 3 kJ/mol

Reactant: C/C=C(\C)C(F)(Cl)OC
Product: C/C=C(\C)C(=O)Cl.CF
Barrier: 312 ± 3 kJ/mol
Reaction energy: +16 ± 3 kJ/mol

Reactant: C/C=C(\C)C(F)(Cl)OC
Product: CC(C)C(C)(Cl)C(=O)F
Barrier: 317 ± 3 kJ/mol
Reaction energy: -115 ± 3 kJ/mol

Reactant: C/C=C(\C)C(F)(Cl)OC
Product: C=C/C(C)=C(/F)Cl.CO
Barrier: 395 ± 3 kJ/mol
Reaction energy: +110 ± 3 kJ/mol

---

Reactant: CC#C[C@@H]1O[C@H]1NS
Product: CC#CC(O)/C=N/S
Barrier: 165 ± 3 kJ/mol
Reaction energy: -56 ± 2 kJ/mol

Reactant: CC#C[C@@H]1O[C@H]1NS
Product: CC#CC(C=O)NS
Barrier: 193 ± 3 kJ/mol
Reaction energy: -67 ± 2 kJ/mol

Reactant: CC#C[C@@H]1O[C@H]1NS
Product: C=C=C=CC(O)NS
Barrier: 273 ± 2 kJ/mol
Reaction energy: -11 ± 2 kJ/mol

Reactant: CC#C[C@@H]1O[C@H]1NS
Product: CC=C=CO[C]NS
Barrier: 302 ± 2 kJ/mol
Reaction energy: +83 ± 2 kJ/mol